Calculated reaction energies (gas phase, no zero-point energy; reactants and products apart; closed-shell steps only; machine-learned potential)

C=C(SC)/C(Cl)=C\CC
1. C/C=C/C(Cl)=C(\C)SC; ΔE = -2.4 ± 0.6 kcal/mol  ([1,5] hydrogen shift)
2. C=C=C(Cl)CCC.C=S; ΔE = 40.8 ± 0.6 kcal/mol
3. C=C/C(Cl)=C(\CC)SC; ΔE = -0.5 ± 0.6 kcal/mol  ([1,5] shift of a group)
4. C=C1SC[C@H](CC)[C@@H]1Cl; ΔE = -21.1 ± 0.6 kcal/mol


CCO/C(O)=C/OC
1. C=C.COCC(=O)O; ΔE = -10.1 ± 0.3 kcal/mol  (loss of ethylene)
2. CCOC(=O)COC; ΔE = -28.4 ± 0.3 kcal/mol


C[C@](O)(Cl)[C@@H]1N=CCC1=S
1. CC(=O)[C@@H]1N[C@H](Cl)CC1=S; ΔE = -2.7 ± 0.7 kcal/mol
2. CC(=O)C1N=CCC1=S.Cl; ΔE = 13.2 ± 0.7 kcal/mol  (loss of hydrogen chloride)
3. C=C(O)C1N=CCC1=S.Cl; ΔE = 22.9 ± 0.7 kcal/mol  (loss of hydrogen chloride)
4. CC(=O)Cl.SC1=CN=CC1; ΔE = 12.7 ± 0.7 kcal/mol
5. CC(=O)Cl.S=C1C=NCC1; ΔE = 9.7 ± 0.7 kcal/mol
6. C[C@](O)(Cl)[C@@H]1N=CC=C1S; ΔE = 1.1 ± 0.7 kcal/mol  ([1,3] hydrogen shift)


COC(=C=O)C(=O)CCNN
1. COC(=C=O)C1(O)CCNN1; ΔE = 0.7 ± 0.8 kcal/mol
2. COC(=C=O)/C(O)=C/CNN; ΔE = 14.7 ± 0.8 kcal/mol  ([1,3] hydrogen shift)
3. C=O.NNCCC(=O)C#CO; ΔE = 37.9 ± 0.8 kcal/mol  (loss of formaldehyde)
4. C=O.NNCCC(O)=C=C=O; ΔE = 19.9 ± 0.8 kcal/mol  (loss of formaldehyde)


C=C=C1OC=NN(C)O1
1. C/N=N\C=O.C=C=C=O; ΔE = -1.8 ± 0.6 kcal/mol  (retro-[4+2] cycloaddition)


CSN(N)C(CCCl)N(C)C
1. C=S.CN(C)C(CCCl)NN; ΔE = 19.5 ± 0.8 kcal/mol
2. CN(C)[C]CCCl.CSNN; ΔE = 48.5 ± 0.8 kcal/mol


NN1[C@H]2C(=O)[C@@]21F
1. [NH2+]=N/C=C(/[O-])[C]F; ΔE = 12.9 ± 0.5 kcal/mol
2. NC(=O)C1(F)C=N1; ΔE = -65.3 ± 0.5 kcal/mol
3. NN1C2=C(O)C21F; ΔE = 23.2 ± 0.5 kcal/mol  ([1,3] hydrogen shift)


C1N[C@H]2C[C@@H]1O2.NC(N)C(=O)S
1. N[C@H](N[C@@H]1CN[C@H](O)C1)C(=O)S; ΔE = -40.5 ± 0.8 kcal/mol